Isomers, calculated energies in kcal/mol (gas phase, no zero-point energy; best shapes found; ±0.5 kcal/mol)

| isomer | energy |
|---|---|
| C#C/C=C(/C)C(=O)OC | 0 |
| C=C=CC(=C)C(=O)OC | 0 |
| COC1=C(C)C=C=CO1 | 35 |
| C#CC1C/C1=C(\O)OC | 45 |

| isomer | energy |
|---|---|
| COC(=O)/C=C(\C)C(F)F | 0 |
| C=C(/C=C(\O)OC)C(F)F | 24 |
| COC(O)=C=C(C)C(F)F | 41 |